Computed reactant, transition state and product (electronic energies, gas phase; ±1.8 kJ/mol)

BC[C@@H]1C[C@@H]1C → BCC(C)C=C

Reactant (Å):
B -0.9 2.0 -1.0
C 0.4 1.3 -0.5
C -0.0 -0.2 -0.7
C -1.1 -0.8 0.1
C 0.3 -1.3 0.2
C 1.1 -1.1 1.5
H -1.0 2.1 -2.2
H -1.8 2.2 -0.3
H 0.6 1.4 0.5
H 1.3 1.5 -1.1
H -0.0 -0.5 -1.8
H -1.5 -0.2 1.0
H -1.9 -1.4 -0.3
H 0.5 -2.2 -0.2
H 0.9 -1.8 2.2
H 2.2 -1.0 1.3
H 0.8 -0.1 2.0

Transition state (Å), 45 kJ/mol above it:
B -0.8 1.2 -0.7
C 0.9 1.2 -0.7
C 0.4 -0.2 -0.8
C -1.2 -0.5 -0.1
C 0.2 -1.1 0.2
C 0.7 -0.8 1.6
H -1.3 1.4 -1.7
H -1.1 1.8 0.3
H 1.4 1.5 0.2
H 1.3 1.6 -1.7
H 0.3 -0.6 -1.8
H -1.7 -0.2 0.8
H -1.8 -1.1 -0.8
H 0.3 -2.2 -0.1
H 0.2 -1.5 2.4
H 1.8 -1.0 1.7
H 0.5 0.2 1.9

Product (Å), at -27 kJ/mol:
B -1.8 1.0 -0.3
C 2.0 0.7 -0.8
C 1.0 -0.2 -0.9
C -1.4 -0.5 -0.2
C 0.1 -0.8 0.1
C 0.5 -0.3 1.5
H -3.0 1.2 -0.5
H -1.1 1.9 -0.0
H 2.2 1.1 0.2
H 2.5 1.1 -1.6
H 0.8 -0.6 -1.9
H -2.0 -1.1 0.5
H -1.6 -1.0 -1.2
H 0.3 -1.9 0.1
H -0.2 -0.8 2.3
H 1.5 -0.6 1.8
H 0.3 0.7 1.6

Bond lengths, start to saddle to product (Å; atoms in order): B1-C2 1.55, 1.65, 3.83; C3-C4 1.52, 1.83, 2.49; B1-C4 3.00, 1.91, 1.56